Substituent effects on [R]CC(=O)C=[N+]=[N-] (loss of nitrogen), computed (electronic energies, gas phase; products apart; lowest routes found; ±3 kJ/mol)

R = fluoromethyl: [N-]=[N+]=CC(=O)CCF → N#N.O=C=CCCF

R,barrier / kJ/mol,reaction energy / kJ/mol
formyl,145,-149
dimethylphosphino,153,-135
methylthio,144,-140
isopropenyl,138,-145
hydroxymethyl,150,-133
carboxymethyl,149,-136
2-furyl,145,-138
ethynyl,158,-136
difluoromethyl,143,-142
fluoromethyl,141,-142
methylsulfonyl,144,-144
4-methylphenyl,142,-138
phenyl,141,-139
allyl,142,-139
acetyl,140,-145